Easiest reactions found, calculated (gas phase, electronic energies; products apart; ±2 kJ/mol)

**CCC/C=C(\S)Cl**
→ CCCCC(=S)Cl: barrier 218 kJ/mol   energy change -26 kJ/mol
→ CCCC=C=S.Cl: barrier 219 kJ/mol   energy change 68 kJ/mol
→ C=C.C=CC(S)Cl: barrier 256 kJ/mol   energy change 121 kJ/mol
→ CCCC#CS.Cl: barrier 260 kJ/mol   energy change 117 kJ/mol
→ C=CC(=S)Cl.CC: barrier 261 kJ/mol   energy change 65 kJ/mol